Computed reactions, easiest found (gas phase, no zero-point energy; reactants and products apart; from a machine-learned potential, ±1.8 kJ/mol)

product, barrier, reaction energy (kJ/mol)

Start: CC(F)(Cl)CO
C=C(F)CO.Cl	209	100
C/C(F)=C\O.Cl	235	94
CC1(F)CO1.Cl	249	112
C=C(Cl)CO.F	255	81
CC(O)(F)CCl	262	-34
CC1(Cl)CO1.F	282	112
C/C(Cl)=C\O.F	294	67

Start: C#[N+][O-].C=CC(=O)OC
COC(=O)C1C=NOC1	48	-177